Calculated start, saddle point and product (electronic energies, gas phase; from a machine-learned potential, ±0.4 kcal/mol)

C=C=CC(N)O → C=C=CC=O.N (loss of ammonia)

Start (Å)
C -0.1 1.7 2.1
C -0.5 0.8 1.1
C -0.8 -0.0 0.2
C 0.1 -0.3 -1.0
N 0.8 -1.5 -0.9
O -0.8 -0.3 -2.2
H -0.5 2.7 2.0
H 0.5 1.4 2.9
H -1.7 -0.6 0.3
H 0.8 0.6 -1.1
H 1.8 -1.4 -1.0
H 0.6 -2.0 -0.1
H -0.6 -1.1 -2.6

Saddle point (Å), 39.2 kcal/mol above the start
C -0.1 1.7 2.1
C -0.5 0.8 1.2
C -0.8 0.0 0.2
C -0.0 -0.1 -1.1
N 0.6 -1.5 -1.1
O -0.8 -0.2 -2.2
H -0.5 2.7 2.1
H 0.5 1.4 2.9
H -1.7 -0.6 0.3
H 0.8 0.6 -1.1
H 1.6 -1.5 -1.3
H 0.4 -2.1 -0.4
H -0.1 -1.5 -2.1

Product (Å), 0.1 kcal/mol from the start
C -0.6 2.2 2.1
C -1.1 1.5 1.1
C -1.5 0.8 0.1
C -0.6 -0.2 -0.6
N 1.9 -2.2 -1.3
O -1.0 -0.9 -1.5
H -0.1 3.2 1.9
H -0.7 1.9 3.1
H -2.5 0.9 -0.3
H 0.4 -0.3 -0.1
H 2.5 -2.1 -2.1
H 1.9 -3.1 -1.0
H 0.9 -2.0 -1.7

Changing bonds at start, saddle and product (Å; atoms numbered as listed): C4–N5 1.45, 1.57, 3.26; O6–H13 0.96, 1.40, 2.22; N5–H13 2.18, 1.18, 1.01